[R]CF with methylborane: calculated barriers for 9 substituents R (gas phase, no zero-point energy; relative to separate molecules; lowest routes found)

R = isopropyl: BC.CC(C)CF → BC(F)C(C)C.C

barrier, kJ/mol
BC.C[Si](C)(C)CF → BC(F)[Si](C)(C)C.C: 114 ± 2
BC.CCF → BC(C)F.C: 135 ± 2
BC.CF → BCF.C: 135 ± 1
BC.N#CCF → BC(F)C#N.C: 135 ± 2
BC.CC(C)CF → BC(F)C(C)C.C: 137 ± 2
BC.FCC(F)F → BC(F)C(F)F.C: 138 ± 2
BC.FCc1ccco1 → BC(F)c1ccco1.C: 139 ± 3
BC.CN(C)CF → BC(F)N(C)C.C: 154 ± 2
BC.OB(O)CF → BC(F)B(O)O.C: 156 ± 2